Computed reactions, easiest found (electronic energies, gas phase; relative to separate molecules; products apart, ions in contact; from a machine-learned potential)

O=C1C=CC(=O)C(Cl)=C1.[SiH4]

| product | barrier (kcal/mol) | reaction energy (kcal/mol) |
|---|---|---|
| O=C1C=CC(O[SiH3])C(Cl)=C1 | 39.0 ± 0.7 | -37.0 ± 0.7 |
| O=C1C=CC(O[SiH3])=C(Cl)C1 | 57.1 ± 0.7 | -40.5 ± 0.7 |
| O=C1C=C(Cl)C(O[SiH3])=CC1 | 62.5 ± 0.8 | -39.3 ± 0.7 |
| O=C1CC=C(O[SiH3])C=C1Cl | 62.7 ± 0.7 | -39.9 ± 0.7 |
| O=C1C=CC(O[SiH3])=CC1Cl | 64.3 ± 0.8 | -38.1 ± 0.7 |

CC#CC1=CC(=O)C=CC1=O.CN(C)C

| product | barrier (kcal/mol) | reaction energy (kcal/mol) |
|---|---|---|
| C=[N+](C)C.CC#Cc1cc(O)ccc1[O-] | 36.9 ± 2.3 | +27.0 ± 2.3 |
| C=[N+](C)C.CC=C=C1C=C([O-])C=CC1=O | 37.2 ± 1.1 | +30.9 ± 1.1 |

CP(C)C.O=C1C=CC(=O)C([N+](=O)[O-])=C1

| product | barrier (kcal/mol) | reaction energy (kcal/mol) |
|---|---|---|
| CP(C)(C)=O.O=NC1=CC(=O)C=CC1=O | 22.5 ± 2.3 | -43.9 ± 2.3 |

C=CO.O=C1C=CC(=O)C=C1

| product | barrier (kcal/mol) | reaction energy (kcal/mol) |
|---|---|---|
| O=CCC1(O)C=CC(=O)C=C1 | 15.9 ± 0.5 | -17.9 ± 0.4 |
| O=CCC1CC(=O)C=CC1=O | 24.0 ± 0.5 | -29.0 ± 0.5 |
| C=COC1CC(=O)C=CC1=O | 52.7 ± 0.5 | -8.3 ± 0.5 |

C=CO.CC(=O)C1=CC(=O)C=CC1=O

| product | barrier (kcal/mol) | reaction energy (kcal/mol) |
|---|---|---|
| CC1=C2C(=O)C=CC(=O)[C@@H]2C[C@H](O)O1 | 12.2 ± 0.6 | -33.5 ± 0.6 |
| CC(=O)C1=CC(O)(CC=O)C=CC1=O | 14.2 ± 0.6 | -19.8 ± 0.6 |
| CC(=O)C1=CC(=O)C=CC1(O)CC=O | 15.6 ± 0.6 | -21.6 ± 0.6 |
| CC(=O)C1=CC(=O)C=C=C1OC(C)O | 64.2 ± 0.6 | +29.4 ± 0.6 |

C=CO.O=C1C=CC(=O)C(C(F)(F)F)=C1

| product | barrier (kcal/mol) | reaction energy (kcal/mol) |
|---|---|---|
| O=CCC1(O)C=CC(=O)C=C1C(F)(F)F | 15.9 ± 1.1 | -18.4 ± 1.1 |
| O=CC[C@@H]1C(=O)C=CC(=O)[C@H]1C(F)(F)F | 22.5 ± 1.1 | -30.1 ± 1.1 |
| O=CCC1CC(=O)C=C(C(F)(F)F)C1=O | 22.8 ± 1.1 | -29.2 ± 1.1 |
| O=CCC1CC(=O)C(C(F)(F)F)=CC1=O | 25.1 ± 1.1 | -29.3 ± 1.1 |
| C=COC1(C(F)(F)F)CC(=O)C=CC1=O | 54.5 ± 1.1 | -7.7 ± 1.1 |
| O=C1C=C(C(F)(F)F)C2=C[C@@H]1[C@H](O)CO2 | 57.3 ± 1.1 | +32.1 ± 1.1 |
| O=C1C=CC(O)=CC1(/C=C\O)C(F)(F)F | 77.2 ± 1.1 | -12.4 ± 1.1 |

C=CO.CC#CC1=CC(=O)C=CC1=O

| product | barrier (kcal/mol) | reaction energy (kcal/mol) |
|---|---|---|
| CC#CC1=CC(=O)CC(CC=O)C1=O | 25.4 ± 0.6 | -28.9 ± 0.6 |

C=CO.NCC1=CC(=O)C=CC1=O

| product | barrier (kcal/mol) | reaction energy (kcal/mol) |
|---|---|---|
| NCC1=CC(O)(CC=O)C=CC1=O | 15.8 ± 0.9 | -17.8 ± 0.9 |
| NCC1=CC(=O)C(CC=O)CC1=O | 22.9 ± 0.9 | -27.4 ± 0.9 |
| NCC1=CC(=O)CC(CC=O)C1=O | 24.1 ± 0.9 | -28.9 ± 0.9 |
| NC[C@@]12C=C(C=CC1=O)OC[C@@H]2O | 58.4 ± 1.0 | +36.3 ± 1.0 |
| CC=O.NCC1=CC(=O)C=CC1=O | 64.0 ± 0.9 | -9.3 ± 0.9 |
| NCC1(/C=C\O)C=C(O)C=CC1=O | 77.5 ± 0.9 | -11.3 ± 0.9 |

C=CO.O=C1C=CC(=O)C(CC(=O)O)=C1

| product | barrier (kcal/mol) | reaction energy (kcal/mol) |
|---|---|---|
| O=CCC1(O)C=CC(=O)C(CC(=O)O)=C1 | 14.9 ± 0.6 | -18.6 ± 0.6 |
| O=CCC1CC(=O)C(CC(=O)O)=CC1=O | 23.6 ± 0.6 | -28.4 ± 0.6 |

C#CCC1=CC(=O)C=CC1=O.C=CO

| product | barrier (kcal/mol) | reaction energy (kcal/mol) |
|---|---|---|
| C#CCC1=CC(O)(CC=O)C=CC1=O | 13.7 ± 0.6 | -19.9 ± 0.6 |
| C=C(CC=O)CC1=CC(=O)C=CC1=O | 25.8 ± 0.6 | -47.4 ± 0.6 |
| C#CC[C@@H]1C(=O)C=CC(=O)[C@H]1CC=O | 27.1 ± 0.6 | -27.0 ± 0.6 |
| C#C/C=C1/C(=O)C=CC(=O)C1CCO | 32.9 ± 0.6 | -20.6 ± 0.6 |
| C#CCC1=CC2=C[C@@H](C1=O)[C@H](O)CO2 | 58.1 ± 0.6 | +32.2 ± 0.7 |

C=CO.O=C1C=CC(=O)C(OC(F)(F)F)=C1

| product | barrier (kcal/mol) | reaction energy (kcal/mol) |
|---|---|---|
| O=CCC1(OC(F)(F)F)CC(=O)C=CC1=O | 28.5 ± 1.1 | -26.7 ± 1.1 |
| O=C1C=CC2=C[C@@]1(OC(F)(F)F)C[C@@H](O)O2 | 50.7 ± 1.1 | +28.8 ± 1.2 |